Calculated reactions, lowest barriers found (gas phase, no zero-point energy; reactants and products apart)

{"reactant": "BC(N=C)C1(Cl)CC1", "reactions_kcal_mol": [{"product": "BCC/C(Cl)=C\\N=C", "reaction_energy": -16, "barrier": 13, "error": 1}, {"product": "BCl.C=NC=C1CC1", "reaction_energy": 1, "barrier": 18, "error": 1}, {"product": "B/C(N=C)=C(/Cl)CC", "reaction_energy": -18, "barrier": 65, "error": 2}, {"product": "B/C=N/C.ClC1=CC1", "reaction_energy": 53, "barrier": 72, "error": 1}]}

---

{"reactant": "CC/C(F)=N/[SiH2]C", "reactions_kcal_mol": [{"product": "CCC#N.C[SiH2]F", "reaction_energy": -18, "barrier": 29, "error": 1}, {"product": "CCC#[N+][SiH-]C.F", "reaction_energy": 53, "barrier": 52, "error": 1, "type": "loss of hydrogen fluoride"}, {"product": "C/C=C(\\F)N[SiH2]C", "reaction_energy": 8, "barrier": 72, "error": 1, "type": "[1,3] hydrogen shift"}]}

---

{"reactant": "C=C[SiH]1C=C(O)C=C1Cl", "reactions_kcal_mol": [{"product": "C=C[Si]1=CC(O)=CC1Cl", "reaction_energy": 24, "barrier": 48, "error": 1, "type": "[1,5] hydrogen shift"}, {"product": "C=C[Si]1=C(Cl)C=C(O)C1", "reaction_energy": 24, "barrier": 50, "error": 1, "type": "[1,5] hydrogen shift"}, {"product": "OC1=C[C@]2(Cl)C[C@@H]3[C@H]1[Si@@H]32", "reaction_energy": 33, "barrier": 53, "error": 1}, {"product": "C=CC1[SiH]=C(Cl)C=C1O", "reaction_energy": 30, "barrier": 54, "error": 1, "type": "[1,5] shift of a group"}, {"product": "C=C[Si@H]1[C@@H]2C(=O)C[C@@]21Cl", "reaction_energy": 27, "barrier": 83, "error": 1}]}

---

{"reactant": "O=CC1=C(S)C1.Oc1n[nH]s[nH]o1", "reactions_kcal_mol": [{"product": "O/C=C1/CC1(S)n1nc(O)o[nH]s1", "reaction_energy": -24, "barrier": 22, "error": 1, "type": "addition"}, {"product": "O=C[C@]1(n2[nH]s[nH]oc2=O)C[C@@H]1S", "reaction_energy": -53, "barrier": 26, "error": 1, "type": "addition"}]}